Computed activation energies (electronic energies, gas phase; relative to separate molecules; closed-shell steps only; machine-learned potential)

**C/N=C(/Cl)C#CCO**
  C=NC(Cl)=C=CCO   barrier 42.9 ± 0.6 kcal/mol  ([1,5] hydrogen shift)
  C=C=C(O)/C(Cl)=N\C   barrier 72.5 ± 0.6 kcal/mol  ([1,3] shift of a group)
  CNC(Cl)=C=C=CO   barrier 80.7 ± 0.6 kcal/mol  ([1,5] hydrogen shift)
  C/N=C(Cl)\C=C1/CO1   barrier 82.2 ± 0.6 kcal/mol
  OCC1=C=C(Cl)NC1   barrier 94.1 ± 0.6 kcal/mol

* * *

**C/N=C1/CCN1.C=NP(C)CO**
  CN(CNP(C)CO)C1=NCC1   barrier 26.3 ± 0.8 kcal/mol  (addition)

* * *

**BrC1CC1**
  C=CCBr   barrier 52.6 ± 2.0 kcal/mol
  C/C=C/Br   barrier 69.0 ± 2.0 kcal/mol
  C=C(C)Br   barrier 71.4 ± 2.0 kcal/mol
  Br.C1=CC1   barrier 74.2 ± 0.3 kcal/mol  (loss of hydrogen bromide)

* * *

**FC(=S)C1=NCCO1**
  O=C(C(F)=S)N1CC1   barrier 59.6 ± 0.6 kcal/mol  ([1,3] shift of a group)
  C/C=N\C(=O)C(F)=S   barrier 65.8 ± 0.6 kcal/mol
  F/C([S-])=C1/[NH+]=CCO1   barrier 71.3 ± 0.6 kcal/mol  ([1,2] hydrogen shift)
  F/C([S-])=C1/NCC=[O+]1   barrier 76.1 ± 0.6 kcal/mol  (hydrogen shift)
  O=CCN=C=C(F)S   barrier 84.2 ± 0.6 kcal/mol